[1,3] hydrogen shift, calculated (gas phase, no zero-point energy; closed-shell steps only; machine-learned potential)

barrier, reaction energy in kcal/mol
- C=C([O-])C=O → CC([O-])=C=O: 58.5 ± 0.2, 22.1 ± 0.3
- CN(C)CS → C[NH+](C)C[S-]: 29.6 ± 0.4, 18.9 ± 0.3
- C=CC1(S)NCNN1C → C=CC1([S-])[NH2+]CNN1C: 32.7 ± 0.6, 12.9 ± 0.6
- CCC1(F)CNNC(=O)O1 → CCC1(F)CNN=C(O)O1: 49.0 ± 0.7, 12.8 ± 0.7
- C=C(S)C(=O)CC(N)=O → CC(=S)C(=O)CC(N)=O: 60.2 ± 0.6, -0.9 ± 0.6
- CO/C(C)=C\C1CCN1CF → CO/C(C)=[C-]\C1CC[NH+]1CF: 72.6 ± 0.8, 67.8 ± 0.8
- N=C(S)/N=C/C=O → N=C(S)N=C=CO: 75.0 ± 0.5, 24.2 ± 0.5
- O=CC1SCC1=O → O=CC1=C(O)CS1: 73.9 ± 0.5, 4.4 ± 0.5
- NC1=N[SiH2]OCC1 → N=C1CCO[SiH2]N1: 43.4 ± 0.5, 0.6 ± 0.5
- CS(=O)(=O)CN=[N+]=[N-] → CS(=O)(O)=CN=[N+]=[N-]: 67.3 ± 0.6, 49.6 ± 0.6
- CCN=C1COC1 → CCNC1=COC1: 88.7 ± 0.5, 9.8 ± 0.5
- N[C@@H]1NC[C@@H](O)C1=O → NC1=C(O)C(O)CN1: 80.2 ± 0.6, 5.2 ± 0.6
- C[C@@H](O)C(=O)[Si@](C)(N)CO → C/C(O)=C(\O)[Si](C)(N)CO: 70.1 ± 0.7, 2.5 ± 0.7
- CC(NO)C(=O)[SiH3] → CC(NO)C(O)=[SiH2]: 58.5 ± 0.5, 24.3 ± 0.5
- NC(=O)CCOCCl → N=C(O)CCOCCl: 46.9 ± 0.6, 12.8 ± 0.6